Calculated barriers (gas phase, electronic energies; closed-shell steps only; from a machine-learned potential)

reaction, barrier (kcal/mol)
NC(C(=O)NCB(O)O)c1ccco1 >> N[C@H]1C(=O)N(CB(O)O)[C@@]12C=CCO2  61.5 ± 1.0
NC(C(=O)NCB(O)O)c1ccco1 >> N[C@H]1C(=O)N(CB(O)O)[C@H]2C=CO[C@H]12  80.8 ± 2.2
NC(C(=O)NCB(O)O)c1ccco1 >> NCc1ccco1.O=C=NCB(O)O  87.5 ± 1.0
CC(N=[N+]=[N-])c1cccs1 >> C/C=C1\SC=CC1N=[N+]=[N-]  31.7 ± 0.7
CC(N=[N+]=[N-])c1cccs1 >> CC(=N)c1cccs1.N#N  39.4 ± 2.1
CC(N=[N+]=[N-])c1cccs1 >> C/N=C/c1cccs1.N#N  40.6 ± 2.1
CC(N=[N+]=[N-])c1cccs1 >> C=Cc1cccs1.[N-]=[N+]=N  41.5 ± 0.7
CC(N=[N+]=[N-])c1cccs1 >> C/C(=N/N=N)c1cccs1  60.3 ± 0.7
CC(=O)CNC(=O)C(N)CCO >> C[C@]1(O)CN=C([C@H](N)CCO)O1  48.2 ± 0.8
CC(=O)CNC(=O)C(N)CCO >> C/C(O)=C\NC(=O)C(N)CCO  69.3 ± 0.8
CC(=O)CNC(=O)C(N)CCO >> CC(=O)CNC(=O)/C=C/CO.N  79.4 ± 0.8
CC(=O)CNC(=O)C(N)CCO >> CC(=O)CN=C=O.NCCCO  98.4 ± 0.8
S/N=C1\CC=NOC1 >> [S-]/[NH+]=C1\CC=NOC1  48.6 ± 0.6
S/N=C1\CC=NOC1 >> SNC1=CON=CC1  67.2 ± 0.6
S/N=C1\CC=NOC1 >> C1ONC2CC1=NS2  69.5 ± 0.6
S/N=C1\CC=NOC1 >> S/N=C1\C[C]NOC1  75.8 ± 0.6
S/N=C1\CC=NOC1 >> N=C1C/C(=N\S)CO1  86.8 ± 0.6
BrCc1c[nH]o[nH]s1 >> N=C/C(CBr)=[S+]\N[O-]  2.8 ± 0.6
C[C@H]1C(=C=S)C[C@@H]1Cl >> C=CC(Cl)CC#CS  41.2 ± 0.6
C[C@H]1C(=C=S)C[C@@H]1Cl >> C[C@H](Cl)[C@H]1CC1=C=S  56.2 ± 0.6
C[C@H]1C(=C=S)C[C@@H]1Cl >> CC1C=CC1=C=S.Cl  64.3 ± 0.6
C[C@H]1C(=C=S)C[C@@H]1Cl >> CC1=C(C=S)CC1Cl  84.2 ± 0.6
C[C@H]1C(=C=S)C[C@@H]1Cl >> C[C@H]1C(C=S)=C[C@@H]1Cl  87.1 ± 0.6